Addition: 15 computed examples (electronic energies, gas phase; relative to separate molecules; closed-shell steps only; machine-learned potential)

barrier, reaction energy in kJ/mol
C#CC(Cl)CC.O=C1N=CC1F | CCC(Cl)=C=C[C@]1(O)N=C[C@H]1F | 129 ± 4 | -68 ± 4
CC(C=O)NO.CC1(N)NP1 | C[C@H](NO)[C@H](O)P1N[C@@]1(C)N | 143 ± 3 | -93 ± 3
CC1NC=CO1.SC1=CC=CC1 | C[C@H]1NC[C@H]([C@@H]2C=CCC2=S)O1 | 75 ± 4 | -107 ± 4
CNCC#CF.FC#CC1C=C1 | CNC/C=C(\F)C(F)=C=C1C=C1 | 115 ± 4 | -298 ± 4
FC1C=NCO1.N=C1CC=CO1 | F[C@H]1OC=N[C@@H]1N[C@@H]1CC=CO1 | 184 ± 4 | -63 ± 4
CC(O)C(=O)Br.O=CC1C=C1 | C[C@H](O)[C@@](O)(Br)[C@H]1C=C1C=O | 154 ± 3 | -38 ± 3
CC(C)=NO.N=C=NCF | CC(C)(NO)C(=N)/N=C\F | 194 ± 3 | -39 ± 3
C/C=C(\[SiH3])S.N=NC(=O)C=O | C=CC([SiH3])(S)NNC(=O)C=O | 118 ± 3 | -135 ± 3
C/C(C=O)=C/N.CO/C(N)=N/N | CO/C(=N/N)N[C@H](N)[C@H](C)C=O | 218 ± 4 | -18 ± 4
C=CC(F)NO.OCNOCF | C[C@H](OCNOCF)[C@@H](F)NO | 234 ± 4 | -68 ± 4
C=NBC(=C)N.C[C@H]1C[C@H]1SP | C=NB[C@@](C)(N)[C@]1(C)C[C@H]1SP | 316 ± 9 | -75 ± 4
COCSCN.[O-]C1=C=[NH+]NC1 | CO[C@H](SCN)[C@@H]1NNCC1=O | 107 ± 4 | -209 ± 4
C#CC(O)[SiH3].COn1nc[nH]o[nH]1 | C=C(C(O)[SiH3])n1cnn(OC)[nH]o1 | 198 ± 4 | -160 ± 4
C=C(F)CBr.O=C1OCCS1 | F/C(=C/Br)COC1OCCS1 | 283 ± 3 | 78 ± 3
C=NCCCCl.N=C1OC1=O | N=C1OC1(O)C/N=C/CCCl | 164 ± 3 | -95 ± 3